Calculated relative energies of isomers, kcal/mol (gas phase, electronic energies; best shapes found; machine-learned potential)

| isomer | energy |
|---|---|
| [BH3-]C#[O+] | 0.0 |
| B1CO1 | 1.0 ± 0.3 |
| BC=O | 25.5 ± 0.3 |
| B=CO | 51.6 ± 0.3 |

---

| isomer | energy |
|---|---|
| C=C1C=NB(C)C1=O | 0.0 |
| CB=NCC=C=C=O | 17.2 ± 0.6 |
| C#CC(=O)B(C)N=C | 23.5 ± 0.6 |

---

| isomer | energy |
|---|---|
| C/N=C/COC=O | 0.0 |
| C=CN(C)OC=O | 36.8 ± 0.5 |
| CN1O[C@@H]2OC[C@@H]21 | 70.3 ± 0.5 |

---

| isomer | energy |
|---|---|
| C[C@@H]1[C@@H]2OCC[C@@H]2N1C | 0.0 |
| C=C[C@@H]1OCC[C@@H]1NC | 1.8 ± 0.6 |
| C/C=C\OCC/C=N\C | 12.4 ± 0.6 |

---

| isomer | energy |
|---|---|
| C/C(C=S)=C1/NC(O)CN1C | 0.0 |
| C/C(C=S)=C(/N)N(C)CC=O | 12.3 ± 0.8 |
| C/C(=C/S)C(=N)N(C)CC=O | 15.8 ± 0.8 |

---

| isomer | energy |
|---|---|
| C=C1C=CC(=S)NC1 | 0.0 |
| C=C(C=C=C=S)CN | 45.6 ± 0.6 |
| C=C1C=C=C(S)NC1 | 58.8 ± 0.6 |